[1,5] shift of a group, calculated barrier and reaction energy (gas phase, no zero-point energy; closed-shell steps only; from a machine-learned potential)

barrier, reaction energy in kcal/mol
- NC(=O)SCC(O)(C=O)C=S → O=C[NH2+]C(=O)SC/C(O)=C/[S-]: 41.5 ± 0.8, +40.4 ± 0.8
- CCC1=CC=C(C)C1(C)O → CCC1=C(O)C(C)(C)C=C1: 45.8 ± 0.4, -0.6 ± 0.4
- O=C(Cl)C1=CSC1 → S=CC1=C(Cl)OC1: 47.0 ± 0.5, +29.6 ± 0.5
- C/C=C(\O)C=C=NC → CC(C)/C(O)=C\C#N: 48.7 ± 2.1, -32.8 ± 0.6
- PC(=S)/C=C/SS → P/C(=C/C=S)SS: 50.5 ± 0.5, +1.2 ± 0.5
- C=C(C1CO1)[N+](=O)[O-] → C=C1C([O-])CO[N+]1=O: 51.6 ± 0.6, +41.0 ± 2.1
- CSCC(=O)O[O-] → COOC(=O)C[S-]: 58.0 ± 0.5, -1.1 ± 0.5
- C[SiH2]/C(CO)=N/C(C)=S → C=C(/N=C(/C)SO)[SiH2]C: 59.7 ± 0.6, +10.0 ± 0.6
- O=C(CC1CO1)O[O-] → O=C1C[CH-]OCOO1: 60.2 ± 0.4, +24.4 ± 0.4
- COCC(=O)O[O-] → COOC(=O)C[O-]: 61.9 ± 0.4, +12.7 ± 0.3
- O=C(CC1CCC1)O[O-] → O=C1C[CH-]CCCOO1: 76.1 ± 0.4, +34.9 ± 0.4
- C=CC(O)=C=C(CN)CF → NCC#C/C(O)=C\CCF: 79.2 ± 0.7, -0.9 ± 0.7